Computed activation energies (gas phase, no zero-point energy; relative to separate molecules; closed-shell steps only)

CC1=CCC(C)CS1
* C=CC.C=CC(C)=S, Ea = 55.2 ± 0.6 kcal/mol
* C=C(C)CCC(C)=S, Ea = 77.1 ± 0.6 kcal/mol
* CC(=S)/C=C\C(C)C, Ea = 93.2 ± 2.1 kcal/mol
* C=C=CCC(C)CS, Ea = 94.6 ± 2.1 kcal/mol

CC12CC(Cl)=NCN1N2
* C=NC(Cl)CC1(C)N=N1, Ea = 56.5 ± 0.6 kcal/mol
* CC1=CC(Cl)=NCN1N, Ea = 61.1 ± 0.6 kcal/mol
* C=C(Cl)NCN1N=C1C, Ea = 66.9 ± 0.6 kcal/mol
* C=C1CC(Cl)=NCNN1, Ea = 71.2 ± 0.6 kcal/mol

FC1=CCC(S)CC1
* F[C@]12CC[C@H](CC1)S2, Ea = 56.0 ± 2.1 kcal/mol
* C=CC(F)CCC=S, Ea = 65.9 ± 0.6 kcal/mol
* FC1=CC=CCC1.S, Ea = 69.9 ± 0.6 kcal/mol
* F[C@]12CC[C@@]1(S)CC2, Ea = 82.7 ± 2.1 kcal/mol
* CC/C(F)=C\CC=S, Ea = 82.9 ± 0.6 kcal/mol
* F.SC1CC=C=CC1, Ea = 91.7 ± 0.6 kcal/mol

C=C(C)/N=C/C.C=NC1(O)CN1
* CC1=N[C@@H](C)N([C@@]2(O)CN2)CC1, Ea = 20.9 ± 0.8 kcal/mol

NC[SiH2]O
* C[NH2+][SiH2][O-], Ea = 42.1 ± 0.3 kcal/mol
* [NH3+]C[SiH-]O, Ea = 58.8 ± 0.3 kcal/mol
* NC[SiH]=O.[H][H], Ea = 66.4 ± 0.3 kcal/mol
* C[SiH](N)O, Ea = 67.8 ± 0.4 kcal/mol
* O[SiH]1CN1.[H][H], Ea = 71.6 ± 0.3 kcal/mol
* CN.O=[SiH2], Ea = 72.9 ± 0.3 kcal/mol
* C1O[SiH2]1.N, Ea = 78.7 ± 0.3 kcal/mol
* [CH2-]/[NH+]=[SiH]/O.[H][H], Ea = 80.8 ± 0.3 kcal/mol
* C=N.[H][H].[OH+]=[SiH-], Ea = 87.0 ± 0.3 kcal/mol

C=C1CNOC(C)[SiH2]1
* C=C1CNO[SiH]1CC, Ea = 58.6 ± 0.6 kcal/mol
* C=C[SiH2]C(=C)CNO, Ea = 59.7 ± 0.6 kcal/mol
* C=C(C=N)[SiH2]C(C)O, Ea = 71.1 ± 0.6 kcal/mol
* C[C@@H]1ON2C[C@]2(C)[SiH2]1, Ea = 77.7 ± 0.6 kcal/mol

C=NC1=CC1.CSN(O)C=O
* CSN(O)[C@@H]1OCN=C2C[C@H]21, Ea = 30.9 ± 0.8 kcal/mol
* CSN(O)[C@@H]1CN=C2C[C@@H]2O1, Ea = 37.5 ± 0.8 kcal/mol
* CSN(O)[C@@H]1CN=C2C[C@H]2O1, Ea = 37.8 ± 0.8 kcal/mol
* C/N=C1/CC1C(=O)N(O)SC, Ea = 40.3 ± 0.8 kcal/mol
* CSN(O)C(=O)CN=C1CC1, Ea = 43.9 ± 0.8 kcal/mol
* C=N[C@@H]1C[C@H]1ON(C=O)SC, Ea = 59.6 ± 0.8 kcal/mol

C=C(/C=C/C)[C@@]1(C)C[C@@H]1S
* C/C=C/C(C)=C(C)/C=C/S, Ea = 56.8 ± 2.1 kcal/mol
* C=C(/C=C/C)C(C)(C)C=S, Ea = 60.6 ± 0.7 kcal/mol
* C=C=CCC.CC1=C(S)C1, Ea = 83.5 ± 0.7 kcal/mol

CCC(F)(/C=C(/C)O)SC#N
* CC/C(F)=C\C(C)=O.N#CS, Ea = 21.8 ± 0.8 kcal/mol
* CC/C(=C\C(C)=O)SC#N.F, Ea = 24.0 ± 0.8 kcal/mol
* C/C=C(F)/C=C(/C)O.N=C=S, Ea = 37.4 ± 0.8 kcal/mol
* CCC(F)=C=C(C)O.N=C=S, Ea = 48.1 ± 0.8 kcal/mol
* CCC(F)(CC(C)=O)SC#N, Ea = 61.0 ± 0.8 kcal/mol

N[C@@]12C[C@@H]1ON2
* C=C/C(N)=[NH+]\[O-], Ea = 40.0 ± 0.4 kcal/mol
* CC1ON=C1N, Ea = 57.9 ± 0.4 kcal/mol
* N=C1CC1ON, Ea = 63.7 ± 0.4 kcal/mol

C/C(=C\O)CC(=O)NN
* CC1(CO)CC(=O)N1N, Ea = 60.1 ± 0.7 kcal/mol
* C/C(=C/C(=O)NN)CO, Ea = 70.2 ± 0.7 kcal/mol
* CC(C)=CO.NN=C=O, Ea = 87.2 ± 0.7 kcal/mol
* C=C1C[C@@H](NN)O[C@@H]1O, Ea = 91.7 ± 0.7 kcal/mol

C[C@@](N)(O)[C@](C)(N)CCF
* CC(=O)C(C)(N)CCF.N, Ea = 37.0 ± 0.7 kcal/mol
* CC(=N)C(C)(N)CCF.O, Ea = 51.7 ± 0.7 kcal/mol
* C=C(O)C(C)(N)CCF.N, Ea = 72.7 ± 0.7 kcal/mol
* C.CC(N)(CCF)C(N)=O, Ea = 75.6 ± 0.7 kcal/mol
* CC(=N)CCF.CC(N)O, Ea = 100.8 ± 0.7 kcal/mol
* CC(=N)C(C)(N)O.CCF, Ea = 107.4 ± 0.7 kcal/mol